Loss of hydrogen fluoride, calculated (gas phase, no zero-point energy; products apart; closed-shell steps only)

(barrier, reaction energy; kJ/mol)
CCC1=C(OC)SC(O)(F)N1 → CCc1[nH]c(=O)sc1OC.F: 67 ± 3, -59 ± 3
CN(CF)C(O)(F)P → CN(CF)C(=O)P.F: 93 ± 2, -26 ± 2
C=C=C1C(C)=CNC1F → C=C=C1C=NC=C1C.F: 159 ± 3, 35 ± 3
NC(=O)CC(O)F → F.NC(=O)CC=O: 202 ± 2, 60 ± 2
CC[C@H]1CNS[C@@H]1[C@@H](F)OC → CCC1CNS/C1=C/OC.F: 251 ± 3, 99 ± 3
C[C@]1(C(=S)CO)CC[C@H](F)O1 → CC1(C(=S)CO)CC=CO1.F: 253 ± 3, 85 ± 3
CC(CS)/C(F)=C/O → CC(C=C=O)CS.F: 271 ± 2, 22 ± 2
C#C[C@](F)(Cl)[C@H](F)CC → C#C/C(Cl)=C(/F)CC.F: 289 ± 3, 31 ± 3
CC(C)C(O)CF → CC(C)CC=O.F: 300 ± 2, 12 ± 2
OCCCF → CC1CO1.F: 317 ± 2, 92 ± 2
NCC(O)CC(F)(F)F → F.NCC(O)C=C(F)F: 323 ± 3, 143 ± 3
OCCC(F)F → F.FC1CCO1: 324 ± 2, 95 ± 2
OCCCF → F.OC1CC1: 375 ± 1, 84 ± 2